Computed reactions, easiest found (gas phase, electronic energies; reactants and products apart; machine-learned potential)

**CC1=NCC(N)(N)CC1=O**
→ C=C(O)/C(C)=N\CC(=N)N: barrier 38.6 ± 0.7 kcal/mol, reaction energy 14.3 ± 0.7 kcal/mol
→ CC1=NCC(N)=CC1=O.N: barrier 53.8 ± 0.7 kcal/mol, reaction energy 4.3 ± 0.7 kcal/mol  (loss of ammonia)
→ CC1=NCC(=N)CC1=O.N: barrier 59.3 ± 0.7 kcal/mol, reaction energy 13.9 ± 0.7 kcal/mol  (loss of ammonia)
→ C[C@@]12NC[C@@](N)(CC1=O)N2: barrier 61.6 ± 0.7 kcal/mol, reaction energy -0.3 ± 0.7 kcal/mol
→ C=C1NCC(N)(N)CC1=O: barrier 69.0 ± 0.7 kcal/mol, reaction energy 5.4 ± 0.7 kcal/mol  ([1,3] hydrogen shift)
→ CC1=NCC(N)(N)C=C1O: barrier 71.8 ± 0.7 kcal/mol, reaction energy 8.5 ± 0.7 kcal/mol  ([1,3] hydrogen shift)
→ CC1=C(O)CC(N)(N)C=N1: barrier 79.5 ± 2.1 kcal/mol, reaction energy 10.1 ± 0.7 kcal/mol  ([1,5] hydrogen shift)

**C[C@@H]1[C@@H]2C[C@]12P.N#CC1C=C1S**
→ C[C@@H]1[C@@H]2C[C@]12P[C@@H]1[C@@H](S)[C@H]1C#N: barrier 32.8 ± 0.9 kcal/mol, reaction energy -51.9 ± 0.8 kcal/mol  (addition)

**O=C1CPOC=N1**
→ C=P.O=C=NC=O: barrier 48.8 ± 0.5 kcal/mol, reaction energy 33.2 ± 0.5 kcal/mol  (retro-[4+2] cycloaddition)
→ C=NC(=O)CP=O: barrier 56.1 ± 0.5 kcal/mol, reaction energy 14.7 ± 0.5 kcal/mol
→ OC12CP1OC=N2: barrier 58.1 ± 0.5 kcal/mol, reaction energy 10.8 ± 0.5 kcal/mol
→ [C-]#[N+]C(=O)CPO: barrier 59.9 ± 0.5 kcal/mol, reaction energy 22.0 ± 0.5 kcal/mol
→ C=POCN=C=O: barrier 60.0 ± 2.1 kcal/mol, reaction energy 11.6 ± 0.5 kcal/mol
→ OC1=CPOC=N1: barrier 60.0 ± 0.5 kcal/mol, reaction energy 8.5 ± 0.5 kcal/mol  ([1,3] hydrogen shift)
→ O=C/N=C1/CPO1: barrier 65.7 ± 0.5 kcal/mol, reaction energy 18.3 ± 0.5 kcal/mol  ([1,5] shift of a group)
→ C=PO/C=N\C=O: barrier 72.1 ± 0.5 kcal/mol, reaction energy 23.0 ± 0.5 kcal/mol

**NOCN1CO1.O=C(Cl)/N=C\Cl**
→ Cl.O=C(/N=C\Cl)NOCN1CO1: barrier 11.8 ± 0.8 kcal/mol, reaction energy -10.4 ± 0.8 kcal/mol
→ NOCN1O[C@@H]1[C@H](Cl)/N=C(\O)Cl: barrier 51.9 ± 0.8 kcal/mol, reaction energy -14.4 ± 0.8 kcal/mol  (addition)
→ NO[C@@H]([C@@H](Cl)/N=C(\O)Cl)N1CO1: barrier 54.6 ± 0.9 kcal/mol, reaction energy -13.1 ± 0.8 kcal/mol  (addition)

**C=C(CC)C(=O)C=O**
→ CCC1=C(C=O)OC1: barrier 52.1 ± 0.3 kcal/mol, reaction energy 23.2 ± 0.3 kcal/mol  (ring closure (ring of 4))
→ C=C([C]O)CC.[C-]#[O+]: barrier 60.4 ± 0.3 kcal/mol, reaction energy 53.4 ± 0.3 kcal/mol  (loss of carbon monoxide)
→ C/C=C1/COCC1=O: barrier 78.8 ± 2.0 kcal/mol, reaction energy -1.1 ± 0.3 kcal/mol

**CC(C)C1(C#N)CC=N1**
→ C=C/N=C(\C#N)C(C)C: barrier 34.6 ± 0.6 kcal/mol, reaction energy -6.9 ± 0.6 kcal/mol  (ring opening)
→ C=C/N=C(/C#N)C(C)C: barrier 37.0 ± 0.6 kcal/mol, reaction energy -3.2 ± 0.6 kcal/mol  (ring opening)
→ C#N.C=C(C#N)C(C)C: barrier 43.5 ± 2.1 kcal/mol, reaction energy -0.9 ± 0.6 kcal/mol  (retro-[2+2] cycloaddition)
→ C=CC.N#CC1=NCC1: barrier 60.7 ± 0.6 kcal/mol, reaction energy 29.1 ± 0.6 kcal/mol  (loss of propene)
→ [C-]#[N+]C(C)(C#N)C(C)C: barrier 79.3 ± 0.7 kcal/mol, reaction energy -2.9 ± 0.6 kcal/mol